Lowest calculated barriers found (electronic energies, gas phase; reactants and products apart; closed-shell steps only)

reaction, barrier, reaction energy (kcal/mol)
NO[C@@]1(C(=S)Cl)S[C@@H]1Br>>N=O.S/C(Cl)=C1/SC1Br  43.0 ± 0.6  34.9 ± 0.6
NO[C@@]1(C(=S)Cl)S[C@@H]1Br>>N=O.S/C(Cl)=C1\SC1Br  43.1 ± 0.6  35.7 ± 0.6
NO[C@@]1(C(=S)Cl)S[C@@H]1Br>>NOC(/[S+]=C\Br)=C(\[S-])Cl  43.8 ± 2.1  27.0 ± 0.7
NO[C@@]1(C(=S)Cl)S[C@@H]1Br>>NO[C@@]1([C]SCl)S[C@@H]1Br  46.0 ± 0.6  22.9 ± 0.6
NO[C@@]1(C(=S)Cl)S[C@@H]1Br>>NO[C@@]1(C=S)S[C@]1(Cl)Br  47.0 ± 0.7  6.4 ± 0.6
NC1CBCS1.O=C1OC1(F)S>>NC1CBC[S+]1C(=O)C([O-])(F)S  2.4 ± 0.8  -14.2 ± 0.8
CC1=C=CCC(C=N)O1>>C=CC#CC.N=CC=O  32.8 ± 0.6  2.6 ± 0.6
CC1=C=CCC(C=N)O1>>C[C@@]12C#CC[C@@H](O1)[C@@H]2N  73.5 ± 0.7  24.4 ± 0.7
CC(N)CF.NC1=NCS[C]1>>CC(CF)[NH2+]C1=C(N)[N-]CS1  2.1 ± 0.8  -10.2 ± 0.8
CC(N)CF.NC1=NCS[C]1>>C[C@@H](CF)N[C@H]1SCN=C1N  24.1 ± 0.8  -54.2 ± 0.8
CC(N)CF.NC1=NCS[C]1>>C[C@@]1([C@H](N)CF)SCN=C1N  77.6 ± 0.8  -59.2 ± 0.8
CC(=C=S)N1CC=C1C>>C=C/C(C)=N/C(C)=C=S  23.4 ± 0.6  -19.7 ± 0.6
CC(=C=S)N1CC=C1C>>C=C/C(C)=N\C(C)=C=S  37.0 ± 2.1  -18.8 ± 0.6
CC(=C=S)N1CC=C1C>>CC1=[N+](/C(C)=C/[S-])C=C1  38.6 ± 0.7  19.7 ± 2.1
C=C1CCC2=CC1N2>>C=C1C=CC(=N)CC1  16.8 ± 0.6  -71.4 ± 0.6